Lowest calculated barriers found (gas phase, no zero-point energy; relative to separate molecules; products apart, ions in contact; closed-shell steps only; machine-learned potential)

reactant: O=C=NC1C=C1Br
product: O=C=N/C=C/[C]Br
barrier: 29.2 ± 0.5 kcal/mol
reaction energy: +18.6 ± 0.5 kcal/mol

reactant: O=C=NC1C=C1Br
product: O=C1C=C(Br)C=N1
barrier: 35.5 ± 0.5 kcal/mol
reaction energy: -32.7 ± 0.5 kcal/mol

reactant: O=C=NC1C=C1Br
product: O=C1N=CC=C1Br
barrier: 36.5 ± 0.5 kcal/mol
reaction energy: -31.5 ± 0.5 kcal/mol

reactant: O=C=NC1C=C1Br
product: N#COC1C=C1Br
barrier: 39.0 ± 0.5 kcal/mol
reaction energy: +23.5 ± 0.5 kcal/mol

reactant: O=C=NC1C=C1Br
product: N#COC1(Br)C=C1
barrier: 42.4 ± 0.5 kcal/mol
reaction energy: +24.2 ± 0.5 kcal/mol

reactant: O=C=NC1C=C1Br
product: O=C=NC=C=CBr
barrier: 44.8 ± 2.1 kcal/mol
reaction energy: -15.7 ± 0.5 kcal/mol

reactant: O=C=NC1C=C1Br
product: O=C=NC1(Br)C=C1
barrier: 51.1 ± 0.5 kcal/mol
reaction energy: -2.1 ± 0.5 kcal/mol

reactant: O=C=NC1C=C1Br
product: BrC1=C=C1.N#CO
barrier: 55.5 ± 0.5 kcal/mol
reaction energy: +65.9 ± 0.5 kcal/mol

reactant: O=C=NC1C=C1Br
product: O=C1N2[C@@H]3[C@H]2[C@]13Br
barrier: 66.7 ± 0.5 kcal/mol
reaction energy: +29.8 ± 0.5 kcal/mol


reactant: CN(C)/C=C/C(F)(F)F.[CH2-][S+](C)C
product: CC[S+](C)C.C[N-]/C=C/C(F)(F)F
barrier: 75.7 ± 0.9 kcal/mol
reaction energy: -9.6 ± 0.9 kcal/mol


reactant: C=CCCCF.CC(S)NCS
product: C[C@@H](CCCF)N(CS)[C@H](C)S
barrier: 58.6 ± 0.8 kcal/mol
reaction energy: -17.0 ± 0.8 kcal/mol


reactant: C=C1CN=CC1=N
product: C=C1C=[NH+][CH-]C1=N
barrier: 63.3 ± 0.5 kcal/mol
reaction energy: +20.4 ± 2.1 kcal/mol

reactant: C=C1CN=CC1=N
product: N=C1C=N[C@H]2C[C@@H]12
barrier: 68.1 ± 2.1 kcal/mol
reaction energy: +7.8 ± 0.5 kcal/mol

reactant: C=C1CN=CC1=N
product: C=C1CN[C]C1=N
barrier: 80.7 ± 0.5 kcal/mol
reaction energy: +33.3 ± 0.5 kcal/mol

reactant: C=C1CN=CC1=N
product: C=C1C=NC=C1N
barrier: 93.3 ± 0.6 kcal/mol
reaction energy: +1.0 ± 0.5 kcal/mol

reactant: C=C1CN=CC1=N
product: C=CC/N=C\C#N
barrier: 100.0 ± 0.5 kcal/mol
reaction energy: +10.1 ± 0.5 kcal/mol

reactant: C=C1CN=CC1=N
product: C=NCC(=C)C#N
barrier: 100.5 ± 0.5 kcal/mol
reaction energy: +7.6 ± 0.5 kcal/mol


reactant: CCC[C-]1[S+]2OC12Cl.O=C=NC1=CC1
product: CCC[C@]12SO[C@@]1(Cl)C(=O)N=C1C[C@@H]12
barrier: 31.8 ± 1.0 kcal/mol
reaction energy: -32.1 ± 1.0 kcal/mol


reactant: CC(C)=C1CCC1N=S
product: C=C(C)[C@]12CC[C@H]1N2S
barrier: 25.1 ± 2.1 kcal/mol
reaction energy: +4.3 ± 2.1 kcal/mol